Calculated reactions (gas phase, electronic energies; relative to separate molecules; closed-shell steps only; from a machine-learned potential)

N#CC/[CH:1]=[CH:2]\C#N.c1c[cH:4][nH][cH:3]1>>N#CC[C@H:1]1[C@@H:2](C#N)[C@@H:4]2C=C[C@H:3]1N2
formed C1–C3, C2–C4
Ea = 92 ± 4 kJ/mol

N#C/C=C\[CH2:1]C#[N:2].c1c[cH:3][cH:4][nH]1>>N#C/C=C\[CH:1]=C=[N:2][CH:4]1NC=C[CH2:3]1
broken C1–H5; formed N2–C4, H5–C3
Ea = 159 ± 4 kJ/mol

N#CC/[CH:1]=C\C#[N:2].c1c[cH:3][cH:4][nH]1>>N#CC[C@H:1]1C=C=[N:2][C@@H:3]2C=CN[C@H:4]12
formed C1–C4, N2–C3
Ea = 178 ± 4 kJ/mol

N#CC/[CH:1]=C\C#[N:2].c1c[cH:3][cH:4][nH]1>>N#CC[C@@H:1]1C=C=[N:2][C@H:4]2NC=C[C@@H:3]12
formed C1–C3, N2–C4
Ea = 193 ± 4 kJ/mol

N#CC/[CH:1]=C\C#[N:2].c1cc[nH:3]c1>>N#CC[CH:1](C=C=[NH:2])[n:3]1cccc1
broken N3–H4; formed C1–N3, N2–H4
Ea = 242 ± 4 kJ/mol


CO/C(=C/[NH:1][NH2:2])[CH2:3]N>>CO/C(C=[NH:1])=[CH:3]\N.[NH3:2]
broken N1–N2, C3–H4; formed N2–H4
Ea = 225 ± 9 kJ/mol

CO/[C:1](=C/[NH:2]N)CN>>CO[CH:1](/C=[N:2]/N)CN
broken N2–H3; formed C1–H3
Ea = 257 ± 3 kJ/mol

C[O:1]/[C:2](CN)=[CH:3]/NN>>C[OH:1].NC[C:2]#[C:3]NN
broken O1–C2, C3–H4; formed O1–H4
Ea = 319 ± 2 kJ/mol

CO/[C:1](CN)=[CH:2]/N[NH2:3]>>CO[CH:1](CN)[CH:2]1N[NH:3]1
broken N3–H4; formed C1–H4, C2–N3
Ea = 320 ± 2 kJ/mol

CO/[C:1](C[NH2:3])=[CH:2]/NN>>CO[C@@H:1]1C[NH:3][C@@H:2]1NN
broken N3–H4; formed C1–H4, C2–N3
Ea = 340 ± 9 kJ/mol